Calculated relative energies of isomers, kcal/mol (electronic energies, gas phase; best shapes found; from a machine-learned potential, ±0.6 kcal/mol)

N=C1COC(O)=C1Br < N#C/C(Br)=C(/O)CO < CO/C(O)=C(/Br)C#N ≈ COC(=O)C(Br)=C=N < N=C=C(Br)C(=O)CO < O=C(O)CNC#CBr < N=C=C(Br)C1(O)CO1 < N[C][C@]1(Br)O[C@]12CO2
0, 3, 11, 11, 18, 25, 43, 85

ClC1CCOO1 < ClC1COOC1 < OOC/C=C/Cl < ClCC1COO1
0, 4, 16, 20